Isomers by computed energy, kcal/mol (gas phase, electronic energies; best shapes found)

isomer,energy
C[C@](O)(Cl)[C@H]1CC[C@H](N)O1,0.0
C[C@]1(Cl)O[C@@H](N)CC[C@@H]1O,2.5 ± 0.7
C=C(Cl)[C@@H](O)CC[C@H](N)O,20.7 ± 0.7

isomer,energy
C=CC1=NCC(C)=C1,0.0
C=NC1C=CC(C)=C1,14.9 ± 0.6
CC#CC1=NCCC1,18.5 ± 0.6
C=CC(C#CC)N=C,46.3 ± 0.6
C=C=C1C(C=C)N1C,69.1 ± 0.6

isomer,energy
CC(=N)/C=N\O,0.0
C/C(N)=C/N=O,5.8 ± 0.5
CC(=N)[C]NO,35.3 ± 0.4

isomer,energy
C=C1O[C]C=C1N,0.0
C#COC1=C(N)C1,52.1 ± 0.5
C=[C-]/[O+]=C1/CC1=N,79.5 ± 2.1

isomer,energy
COC1(SC)C=C([O-])C=CC1=O,0.0
COC1([O-])C=CC(=O)C=C1SC,0.6 ± 0.8
CO/C([O-])=C\C=C(\[O-])C=C=[S+]C,21.9 ± 0.8

isomer,energy
CC(=N)C1SC12CC2,0.0
C[C@]1(N)S[C@H]1C1=CC1,22.0 ± 0.6
CC(=N)C(S)C1=CC1,23.1 ± 0.6